Calculated reactions, lowest barriers found (gas phase, no zero-point energy; products apart; closed-shell steps only; from a machine-learned potential, ±0.5 kcal/mol)

{"reactant": "CC(=O)O/C=N/N", "reactions_kcal_mol": [{"product": "C=C=O.NNC=O", "barrier": 41.7, "reaction_energy": 20.8, "type": "loss of ketene"}, {"product": "CC(=O)O.[C-]#[N+]N", "barrier": 48.3, "reaction_energy": 24.1, "type": "loss of acetic acid"}, {"product": "CC(=O)O/[C-]=N/[NH3+]", "barrier": 55.2, "reaction_energy": 48.0, "type": "[1,3] hydrogen shift"}, {"product": "C=C=O.N/N=C/O", "barrier": 69.7, "reaction_energy": 32.4, "type": "loss of ketene"}, {"product": "C=C(O)O/C=N/N", "barrier": 75.2, "reaction_energy": 23.6, "type": "[1,3] hydrogen shift"}]}

{"reactant": "C[Si](C)(C)/C=N/N", "reactions_kcal_mol": [{"product": "C[Si](C)(C)C#N.N", "barrier": 60.2, "reaction_energy": -30.3, "type": "loss of ammonia"}, {"product": "C[Si](C)(C)C#[N+][NH-].[H][H]", "barrier": 65.3, "reaction_energy": 41.2, "type": "loss of hydrogen"}, {"product": "C[Si](C)(C)/C=[NH+]/[NH-]", "barrier": 68.5, "reaction_energy": 18.6, "type": "[1,2] hydrogen shift"}]}

{"reactant": "C/C=N/N", "reactions_kcal_mol": [{"product": "CC#N.N", "barrier": 60.3, "reaction_energy": -21.7, "type": "loss of ammonia"}, {"product": "C=CNN", "barrier": 68.4, "reaction_energy": 9.0, "type": "[1,3] hydrogen shift"}, {"product": "CCN=N", "barrier": 70.7, "reaction_energy": 5.1, "type": "[1,3] hydrogen shift"}, {"product": "C=CN=N.[H][H]", "barrier": 95.2, "reaction_energy": 40.4, "type": "loss of hydrogen"}]}